Lowest calculated barriers found (gas phase, electronic energies; machine-learned potential, ±3 kJ/mol)

Start: C[C@@H]1[C@@]2(CC2=N)[C@]1(C)C#N
- C=CC1(C(C)=C=N)CC1=N: barrier 215 kJ/mol, ΔE 67 kJ/mol
- C[C@@H]1[C@](C)(C#N)[C@]1(C)C#N: barrier 303 kJ/mol, ΔE -179 kJ/mol
- C[C@@H]1[C@]23CC2=NC(=N)[C@]13C: barrier 404 kJ/mol, ΔE 126 kJ/mol